Isomers, calculated energies in kcal/mol (electronic energies, gas phase; best shapes found; from a machine-learned potential, ±0.5 kcal/mol)

COCn1ccnn1  0
C1=NNN2COCC12  22
C1=NN2COCN2C1  24

CCc1cn[nH]n1  0
CCc1cnn[nH]1  4
CCC1C=NN=N1  28
C1=NNNC12CC2  51